Loss of water, calculated barrier and reaction energy (gas phase, electronic energies; products apart, ions in contact; closed-shell steps only; machine-learned potential, ±0.5 kcal/mol)

barrier, reaction energy in kcal/mol
C=C(O)CC(CC)CO>>C=C(O)CC(=C)CC.O  73.7  12.2
CCOC(N)(O)PC>>CCOC(=N)PC.O  43.8  3.9
CC(O)(O)C[S-]>>C=C(O)C[S-].O  75.5  19.9
C#COC/C=C(/C)CO>>C#CO/C=C/C(=C)C.O  79.6  7.2
CCC(N)N(O)CC>>C/C=N/C(N)CC.O  78.5  -27.4
CC(O)(O)C[S-]>>CC(=O)C[S-].O  45.7  1.8
CN(O)CC(=S)CF>>C=NCC(=S)CF.O  61.0  -21.0
C=NCC(N)(O)C(C)(C)O>>C=NCC(=N)C(C)(C)O.O  54.2  15.1
BCCCCCO>>BCCCC=C.O  71.7  5.2
OC1=C(Cl)C(O)CC1>>O.OC1=CCC=C1Cl  66.7  12.8